Calculated reaction energies (electronic energies, gas phase; products apart; ±0.6 kcal/mol)

# C=CCOC(N)PC

| product | reaction energy (kcal/mol) |
|---|---|
| C/P=C/N.C=CCO | 12.8 |
| C=CCO.CPC=N | 15.9 |
| CP[C@H]1N[C@@H](C)CO1 | -15.6 |
| CPC1NCCCO1 | -15.9 |
| C[C@H]1CO[C@@H](N)P1C | -26.4 |